Calculated reactions, lowest barriers found (gas phase, electronic energies; reactants and products apart; closed-shell steps only; machine-learned potential)

Reactions of CC(C)=NS.N/N=C1\CO1

| product | reaction energy (kJ/mol) | barrier (kJ/mol) | kind |
|---|---|---|---|
| C=C(C)N(S)C1(NN)CO1 | -69 ± 3 | 155 ± 3 | addition |

Reactions of CC#CC=C=N.N=C(Cl)OCBr

| product | reaction energy (kJ/mol) | barrier (kJ/mol) | kind |
|---|---|---|---|
| CC#CCC(=N)Cl.N#COCBr | -24 ± 4 | 171 ± 4 |  |
| C=C=C(C=C=N)C(N)(Cl)OCBr | -52 ± 4 | 177 ± 4 | addition |
| CC1=C=CC(=N)C(Cl)(OCBr)N1 | -39 ± 4 | 180 ± 4 | [4+2] cycloaddition |
| CC#C[C@H](C#N)N[C@H](Cl)OCBr | -108 ± 4 | 184 ± 4 | addition |
| CC(=C=C=C=N)NC(Cl)OCBr | -11 ± 4 | 209 ± 4 | addition |

Reactions of C=C(C(C)=C=O)C(C)C

| product | reaction energy (kJ/mol) | barrier (kJ/mol) | kind |
|---|---|---|---|
| CC1=C(C(C)C)CC1=O | -16 ± 2 | 110 ± 2 | ring closure (ring of 4) |
| C/C(=C1\CC1=O)C(C)C | 111 ± 2 | 276 ± 2 |  |
| C=C1C(C)=C(O)CC1C | -66 ± 2 | 290 ± 2 |  |
| C=C=C(C)C.CC#CO | 281 ± 2 | 372 ± 2 |  |

Reactions of C=N[C@H]1NSNN[C@@]1(N)CC

| product | reaction energy (kJ/mol) | barrier (kJ/mol) | kind |
|---|---|---|---|
| CC/C(N)=N/NSN/C=N\C | -23 ± 3 | 243 ± 3 |  |
| C=N[C@H]1NSN[N-][C@@]1([NH3+])CC | 208 ± 3 | 243 ± 3 | [1,3] hydrogen shift |
| C=NC1NSNN=C1N.CC | 39 ± 3 | 428 ± 3 | loss of ethane |

Reactions of CC1(C=O)NC1=S

| product | reaction energy (kJ/mol) | barrier (kJ/mol) | kind |
|---|---|---|---|
| C/C(=C/O)N=C=S | -120 ± 2 | 85 ± 2 |  |
| CC1(C=O)SC1=N | -57 ± 2 | 105 ± 2 | [1,3] shift of a group |
| CC1(C=O)N=C1S | 8 ± 2 | 254 ± 2 | [1,3] hydrogen shift |

Reactions of O[C@H]1CC(Cl)=N[C@H]1O

| product | reaction energy (kJ/mol) | barrier (kJ/mol) | kind |
|---|---|---|---|
| N=C(Cl)CC(O)C=O | 21 ± 2 | 200 ± 2 |  |
| O.OC1C=CC(Cl)=N1 | 66 ± 2 | 255 ± 2 | loss of water |
| O.OC1C=NC(Cl)=C1 | 103 ± 2 | 263 ± 2 | loss of water |
| C=C(Cl)NC(O)C=O | 72 ± 2 | 296 ± 2 |  |
| O=CCC(Cl)/N=C/O | 20 ± 2 | 316 ± 9 |  |
| O[C@@H]1N[C@@]2(Cl)C[C@@H]1O2 | 108 ± 2 | 353 ± 2 |  |

Reactions of CCO/C=C(/OC)C(C)CO

| product | reaction energy (kJ/mol) | barrier (kJ/mol) | kind |
|---|---|---|---|
| C/C=C(/COCC)OC.C=O | 94 ± 2 | 179 ± 2 | loss of formaldehyde |
| CC[C@H]1O[C@@]1(OC)[C@H](C)CO | -16 ± 2 | 305 ± 3 |  |

Reactions of CC1(C)[SiH2]CS[C@H](S)[C@@H]1Cl

| product | reaction energy (kJ/mol) | barrier (kJ/mol) | kind |
|---|---|---|---|
| CC1(C)[SiH2]C[SH+]C([S-])C1Cl | 159 ± 3 | 176 ± 3 | [1,3] hydrogen shift |